Calculated reaction energies (gas phase, no zero-point energy; from a machine-learned potential, ±2 kJ/mol)

product, reaction energy (kJ/mol)

Reactions of C=Cc1cnn[nH]1
C=Cc1cn[nH]n1	-18
C=CC1C=NN=N1	117
C/C=C1/C=NN=N1	74